Lowest calculated barriers found (gas phase, no zero-point energy; products apart; closed-shell steps only; ±0.5 kcal/mol)

Reactions of CN(O)C(N)=O
* C[NH+](O)C(=N)[O-], ΔE = 20.2 kcal/mol; activation energy 46.7 kcal/mol
* CN(O)C(=N)O, ΔE = 16.1 kcal/mol; activation energy 48.8 kcal/mol
* C=NC(N)=O.O, ΔE = -18.4 kcal/mol; activation energy 65.1 kcal/mol
* CO/C(N)=N/O, ΔE = 16.8 kcal/mol; activation energy 74.4 kcal/mol
* CN=O.N.[C-]#[O+], ΔE = 45.5 kcal/mol; activation energy 83.3 kcal/mol


Reactions of Br[C@@H]1C2=NCC[C@@H]21
* [C-]#[N+]CC/C=C\Br, ΔE = -30.4 kcal/mol; activation energy 12.8 kcal/mol
* Br.C1=NC2=CC2C1, ΔE = 26.1 kcal/mol; activation energy 61.6 kcal/mol


Reactions of C=CC(C)(CNC)C(C)(C)C
* C/C=C(/C)CNC.C=C(C)C, ΔE = 16.8 kcal/mol; activation energy 58.1 kcal/mol
* C=CC(C)C(C)(C)C.C=NC, ΔE = 16.4 kcal/mol; activation energy 99.0 kcal/mol
* CNCC1(C)CCCC1(C)C, ΔE = -18.2 kcal/mol; activation energy 105.4 kcal/mol